Computed reactions and their energies (gas phase, electronic energies; reactants and products apart; ±0.6 kcal/mol)

CN1C/C1=C/Br.S[C@]12CC[C@H]1O2
1. CN1C[C@]1(CBr)S[C@]12CC[C@H]1O2; ΔE = -34.1 kcal/mol

* * *

C=C1[N-][N+](C)=C(C)O1
1. C/N=C(\C)OC1=NC1; ΔE = 9.3 kcal/mol
2. C=C1N[N+]([CH2-])=C(C)O1; ΔE = 35.5 kcal/mol
3. C=C1NN(C)C(=C)O1; ΔE = 1.7 kcal/mol
4. C=C1OC(C)=NN1C; ΔE = -21.4 kcal/mol

* * *

C#CCNF.CC(F)/N=C\Cl
1. C/C(F)=N/C(Cl)/C=C/CNF; ΔE = -42.4 kcal/mol
2. C/C(F)=N\C(Cl)/C=C/CNF; ΔE = -39.9 kcal/mol
3. C[C@H](F)N[C@@H](Cl)C=C=CNF; ΔE = -21.8 kcal/mol

* * *

N=C1CNCC(N)C1
1. C=C(N)CNCC=N; ΔE = 17.9 kcal/mol
2. N.N=C1C=CCNC1; ΔE = 12.8 kcal/mol
3. C=C(N)CC(N)C=N; ΔE = 10.3 kcal/mol
4. N[C@]12CNC[C@H](C1)N2; ΔE = 13.7 kcal/mol
5. N[C@H]1CN2C[C@]2(N)C1; ΔE = 17.0 kcal/mol
6. CC(N)CNCC#N; ΔE = 1.3 kcal/mol
7. CC(=N)CNCC=N; ΔE = 14.2 kcal/mol